[1,3] hydrogen shift, calculated barrier and reaction energy (electronic energies, gas phase; closed-shell steps only)

barrier, reaction energy in kcal/mol
- C[C@H]1C(=O)CC=C[C@H]1C → CC1=C(O)CC=CC1C: 74.8 ± 0.4, 7.9 ± 0.4
- C/N=C(/N)C(C)CCCl → CNC(=N)C(C)CCCl: 43.9 ± 0.6, -3.5 ± 0.6
- O=NC1OCNC1=S → O=NC1OCN=C1S: 41.3 ± 0.6, 5.3 ± 0.6
- NC1=NC(=S)CCC1 → N=C1CCCC(=S)N1: 38.8 ± 0.6, -6.8 ± 0.6
- OC1=C[C@H](S)[C@@H](Br)N1 → OC1=[NH+][C@H](Br)[C@@H]([S-])C1: 36.1 ± 0.6, 20.5 ± 0.6
- C=C1NC(=O)C(C)(OC)O1 → C=C1N=C(O)C(C)(OC)O1: 54.3 ± 0.7, 9.2 ± 0.7
- CN1N[C@](O)(N=O)N(C)[C@H]1Br → CN1[C@@H](Br)[N+](C)=N[C@]1(O)N[O-]: 36.1 ± 0.8, 13.3 ± 2.2